Isomers by computed energy, kJ/mol (gas phase, electronic energies; best shapes found; machine-learned potential, ±3 kJ/mol)

isomer,energy
C=CCCC1=C(C)CCSC1,0
C=C1CC[C@@]12CSCC[C@@H]2C,7
C#CCC[C@@H]1CSCC[C@@H]1C,56
C=CCCSCC1=C(C)CC1,102

isomer,energy
CC#CPCCP,0
CC1=CP1CCP,15
C=C=CPCCP,25